Easiest reactions found, calculated (electronic energies, gas phase; products apart; closed-shell steps only; machine-learned potential)

CC[C@H]1C[C@H](C)C(OC)=C1C
1. C=O.CC[C@H]1C[C@H](C)C=C1C; activation energy 3.41 ± 0.09 eV   ΔE = 0.55 ± 0.02 eV
2. CC[C@H]1C[C@]2(C)[C@H](OC)[C@]12C; activation energy 3.64 ± 0.09 eV   ΔE = 1.25 ± 0.02 eV

* * *

C/C=C1\CSPCO1
1. C=C(CC)OCP=S; activation energy 1.41 ± 0.02 eV   ΔE = 0.26 ± 0.02 eV
2. C=PSCC(=O)CC; activation energy 1.41 ± 0.02 eV   ΔE = -0.26 ± 0.02 eV
3. C=PSC/C(O)=C\C; activation energy 2.31 ± 0.02 eV   ΔE = 0.23 ± 0.02 eV
4. CC1CPSCC1=O; activation energy 3.09 ± 0.09 eV   ΔE = -1.08 ± 0.02 eV
5. CC=C=CSPCO; activation energy 3.40 ± 0.02 eV   ΔE = 1.07 ± 0.02 eV